Loss of methanol, calculated (gas phase, electronic energies; products apart; closed-shell steps only; machine-learned potential)

barrier, reaction energy in kcal/mol
CCC#CC(C)(O)OC | CCC#CC(C)=O.CO | 45.2 ± 0.4 | 9.0 ± 0.4
CON1CC=NC1(C)CN | CC1(CN)N=CC=N1.CO | 52.1 ± 0.8 | -26.4 ± 0.7
CCC#CC(C)(O)OC | CC=C=C=C(C)O.CO | 68.9 ± 0.4 | 25.1 ± 0.5
CO[C@H]1N[C@@]1(Cl)OC | CO.COC1(Cl)C=N1 | 59.0 ± 0.6 | 24.8 ± 0.6
CC[C@](C)(O)[C@](C)(CO)OC | C=C(CO)C(C)(O)CC.CO | 69.7 ± 0.5 | 18.0 ± 0.4
CC(C)(ON)C(=O)CO | CC1(C)ONC1=O.CO | 88.3 ± 0.6 | 19.1 ± 0.6
COC(C)C(=N)ON | C=CC(=N)ON.CO | 73.1 ± 0.6 | 19.1 ± 0.6
C[C@](CN)(CO)[C@@](C)([SiH3])Cl | C=C(CN)C(C)([SiH3])Cl.CO | 89.0 ± 2.1 | 26.7 ± 0.7
COC(S)(/C=N/O)CCl | CO.O/N=C/C(=S)CCl | 37.9 ± 0.6 | 11.5 ± 0.6
CCC[C@H](O)[C@H](C)OC | C=CC(O)CCC.CO | 68.9 ± 0.4 | 20.2 ± 0.4
COC1NCCNO1 | C1=NCCNO1.CO | 51.9 ± 0.6 | 14.0 ± 0.6
COC(C)(C)C(C)NS | C=C(C)C(C)NS.CO | 67.2 ± 0.7 | 19.0 ± 0.6